Lowest calculated barriers found (gas phase, electronic energies; reactants and products apart)

# CSCC(=O)P.O=C1CC1(S)Br

| product | barrier (eV) | reaction energy (eV) | kind |
|---|---|---|---|
| CSC[C@@](O)(P)OC1=C[C@]1(S)Br | 1.75 ± 0.04 | 0.26 ± 0.04 | addition |

# BrOOC1=CC1.S=C1CNN1S

| product | barrier (eV) | reaction energy (eV) | kind |
|---|---|---|---|
| SN1NCC1SC1(OOBr)C=C1 | 1.02 ± 0.04 | -0.73 ± 0.04 | addition |

# C[C@@H](O)[C@](O)(Cl)CO

| product | barrier (eV) | reaction energy (eV) | kind |
|---|---|---|---|
| CC(O)C(=O)CO.Cl | 1.66 ± 0.02 | 0.49 ± 0.02 | loss of hydrogen chloride |
| CC(CO)C(=O)Cl.O | 2.99 ± 0.02 | 0.06 ± 0.02 | loss of water |
| CCO.O=C(Cl)CO | 4.29 ± 0.02 | 0.72 ± 0.02 | loss of ethanol |

# N#CC#CC1=C(F)CO1

| product | barrier (eV) | reaction energy (eV) | kind |
|---|---|---|---|
| C=C(F)C(=O)C#CC#N | 1.27 ± 0.03 | -1.21 ± 0.03 | ring opening |
| C=O.N#CC#CC#CF | 3.02 ± 0.03 | 1.23 ± 0.03 | retro-[2+2] cycloaddition |
| N#CC=C=C1OC=C1F | 3.63 ± 0.03 | 0.30 ± 0.03 | [1,5] hydrogen shift |
| N#CC1=C=C=C(F)CO1 | 3.80 ± 0.03 | 1.15 ± 0.03 | [1,3] shift of a group |

# O=CC1(C(Cl)=C=S)CC1

| product | barrier (eV) | reaction energy (eV) | kind |
|---|---|---|---|
| S=C=C(Cl)C1=COCC1 | 1.99 ± 0.09 | -0.31 ± 0.03 | [1,3] shift of a group |
| O=CC1=C(Cl)C(=S)CC1 | 2.10 ± 0.03 | -1.58 ± 0.03 | [1,3] shift of a group |
| C=C/C(C=O)=C(/Cl)C=S | 2.24 ± 0.09 | -0.38 ± 0.03 |  |
| CCC(=C=O)C(Cl)=C=S | 2.35 ± 0.09 | -0.19 ± 0.03 |  |
| ClC#CSOC=C1CC1 | 3.17 ± 0.03 | 2.59 ± 0.03 | [3,3] sigmatropic shift |

# CCC1=COC1(C)Cl

| product | barrier (eV) | reaction energy (eV) | kind |
|---|---|---|---|
| CC/C(C=O)=C(/C)Cl | 1.09 ± 0.02 | -1.04 ± 0.03 | ring opening |
| CCC1=C(C)OC1Cl | 2.39 ± 0.03 | -0.09 ± 0.02 | [1,3] shift of a group |
| C#CCC.CC(=O)Cl | 2.86 ± 0.02 | 0.24 ± 0.02 | retro-[2+2] cycloaddition |